Computed activation energies (gas phase, electronic energies; relative to separate molecules; closed-shell steps only)

{"reactant": "CC1OC=CPN1N=S", "reactions_ev": [{"product": "CC1OC=CP=[N+]1N[S-]", "barrier": 1.71, "error": 0.03, "type": "[1,3] hydrogen shift"}, {"product": "C/C=N/N=S.O=CC=P", "barrier": 1.92, "error": 0.03, "type": "retro-[4+2] cycloaddition"}, {"product": "C/C=[N+]1\\PC(C=O)N1[S-]", "barrier": 1.96, "error": 0.03, "type": "[3,3] sigmatropic shift"}]}


{"reactant": "C=C(CCCl)CC(C)(C)CF", "reactions_ev": [{"product": "C=CC(=C)CC(C)(C)CF.Cl", "barrier": 2.62, "error": 0.03, "type": "loss of hydrogen chloride"}, {"product": "C=C(C)CCCl.CC(C)=CF", "barrier": 2.74, "error": 0.03}, {"product": "C[C@]1(CF)C[C@](C)(CCCl)C1", "barrier": 4.3, "error": 0.03}]}


{"reactant": "C=C(CF)CCl.NN1CCCS1", "reactions_ev": [{"product": "CC(CF)(CCl)NN1CCCS1", "barrier": 2.25, "error": 0.04, "type": "addition"}, {"product": "NN1C[C@@H](C[C@H](CF)CCl)CS1", "barrier": 3.97, "error": 0.04, "type": "addition"}]}


{"reactant": "C1=N[C@@H]2CNO[C@@H](C2)O1", "reactions_ev": [{"product": "C=NOC1CC=NCO1", "barrier": 2.57, "error": 0.03}, {"product": "C=CONC/C=N\\C=O", "barrier": 2.63, "error": 0.03}, {"product": "N=C[C@@H]1C[C@H](O)OC=N1", "barrier": 2.7, "error": 0.09}, {"product": "O/C=N\\C1C=CONC1", "barrier": 2.78, "error": 0.03}]}


{"reactant": "CO/C=C(\\C)N=C=C(F)CBr", "reactions_ev": [{"product": "COC1C(C)=N/C1=C(/F)CBr", "barrier": 1.17, "error": 0.03, "type": "ring closure (ring of 4)"}, {"product": "CO/C=C(\\C)N=C=C=CBr.F", "barrier": 3.22, "error": 0.03, "type": "loss of hydrogen fluoride"}]}


{"reactant": "CC(C)C1=NNO1.CC1(O)C=C1", "reactions_ev": [{"product": "CC(C)C1=NN([C@@H]2C[C@@]2(C)O)O1", "barrier": 2.77, "error": 0.04, "type": "addition"}]}


{"reactant": "N[C@@]12C[Si@H](O)[C@](F)(Cl)[C@@H]1N2", "reactions_ev": [{"product": "N[C@@H]1C(=[NH2+])C[Si@H]([O-])[C@]1(F)Cl", "barrier": 1.42, "error": 0.03}, {"product": "C=C(N)N/C=C(/F)[SiH](O)Cl", "barrier": 1.44, "error": 0.03}, {"product": "CC1(N)C2[NH+]1[SiH]([O-])C2(F)Cl", "barrier": 3.04, "error": 0.03}, {"product": "N[C@@]12C[Si@H]([O-])[F+][C@@H](Cl)[C@@H]1N2", "barrier": 3.16, "error": 0.03}]}


{"reactant": "C=C/N=C(/C)NBr", "reactions_ev": [{"product": "CC(=N)/N=C\\CBr", "barrier": 0.96, "error": 0.02, "type": "[1,5] shift of a group"}, {"product": "CC(=N)/N=C/CBr", "barrier": 1.34, "error": 0.09, "type": "[1,5] shift of a group"}]}